Addition, calculated barrier and reaction energy (gas phase, no zero-point energy; relative to separate molecules; closed-shell steps only; machine-learned potential)

(barrier, reaction energy; kcal/mol)
C1=NC2CN2N1.CN=C=C(F)Cl>>CN/C(=C(/F)Cl)N1C=NN2CC21  28.3 ± 0.9  -32.5 ± 0.8
C=C=C(Cl)N=C.CC/C(S)=C\N>>C=C[C@](Cl)(N=C)[C@@](S)(C=N)CC  31.3 ± 0.8  -33.5 ± 0.8
C=CC=C.N=C=NCC(F)(F)F>>C=CCCN=C=NCC(F)(F)F  58.7 ± 0.8  -14.3 ± 0.8
C=C1C(=N)C1S.CSC(C)OO>>CS[C@H](C)OOCC1=C(N)[C@@H]1S  38.3 ± 0.8  -16.6 ± 0.8
C=CC(=C)OC.N=C=NCN>>C=CC(C)(N=C=NCN)OC  36.2 ± 0.8  -12.9 ± 0.8
C=CC(=C)OC.CC(C)CN=C=N>>C=C(CCC(=N)/N=C/C(C)C)OC  34.3 ± 0.9  -22.5 ± 0.9
C=CO.O=C1C=C(c2ccc(F)cc2)C(=O)N1>>O=CCC1CC(F)=CC=C1C1=CC(=O)NC1=O  41.7 ± 1.2  -1.2 ± 1.2
C=COC.CSCN=C=N>>COC(C)N(C#N)CSC  24.7 ± 0.7  -26.2 ± 0.7
N=C=NCc1ccco1.NO>>N=C=NCC1=CCC(NO)O1  50.2 ± 0.8  -11.3 ± 0.8
C=CC=C.N#CCN=C=N>>C/C=C\CN=C=NCC#N  42.7 ± 0.7  -14.2 ± 0.7
NC(=O)C1=CC(=O)NC1=O.[SiH4]>>N/C(O)=C1\C(=O)NC(=O)C1[SiH3]  39.9 ± 0.8  -20.5 ± 0.8
CN=C=N.O=[N+]([O-])O>>CNC(=N)O[N+](=O)[O-]  6.5 ± 0.6  -15.5 ± 0.6
COC(=O)CN=C=N.c1c[nH]cn1>>COC(=O)/C=N\C(=N)C1CN=CN1  39.8 ± 1.0  1.2 ± 0.9
C1=CSNC1.CN(C)CC=O>>CN(C)CCOC1C=CNS1  42.1 ± 0.8  -9.0 ± 0.8
NN.O=C1C=C([SiH3])C(=O)N1>>NNC1([SiH3])C=C(O)NC1=O  73.1 ± 0.8  3.5 ± 0.7